Isomers by computed energy, eV (gas phase, no zero-point energy; best shapes found; machine-learned potential, ±0.03 eV)

C[C@H]1B[C@]2(C)N=CO[C@@H]2S1 < C=N[C@@]1(C)B[C@H](C)SC1=O < C=CBC(C)(N=C)C(=O)S < C=C[BH-]1SC1(O)C(C)=[N+]=C
0.00, 0.30, 0.94, 1.11

C=C/C(C)=C(N)\C(N)=N\C < C[C@@H]1[C@@H]2C[C@@]1(N)C(=N)N2C < C/N=C(\N)C1(N)CC=C1C < C=C1[C@@H]2C[C@@]1(N)[C@@H](N)N2C < C=C1[C@@H]2C[C@@]1(N)[C@]2(N)NC
0.00, 0.27, 0.35, 0.91, 1.96